Calculated reactions, lowest barriers found (electronic energies, gas phase; products apart; closed-shell steps only; ±4 kJ/mol)

COC1=C(C)C[C@@H](C)[Si@H](C)O1

| product | barrier (kJ/mol) | reaction energy (kJ/mol) | kind |
|---|---|---|---|
| C[C@@H]1CC(C)(C)C(=O)O[Si@H]1C | 306 | -137 | [1,3] shift of a group |

CC(CO)OC(=O)COC(F)(F)F

| product | barrier (kJ/mol) | reaction energy (kJ/mol) | kind |
|---|---|---|---|
| C[C@@H]1CO[C@](O)(COC(F)(F)F)O1 | 189 | 12 |  |
| C=CCO.O=C(O)COC(F)(F)F | 206 | 86 |  |
| C/C=C\O.O=C(O)COC(F)(F)F | 231 | 62 |  |
| CC(O)COC(=O)COC(F)(F)F | 246 | 2 |  |
| C=O.CCOC(=O)COC(F)(F)F | 416 | 91 | loss of formaldehyde |